Computed reactions, easiest found (gas phase, no zero-point energy; reactants and products apart)

# CC(C)C1OCC1(O)O
1. CC(C)C1OCC1=O.O; ΔE = 35 ± 2 kJ/mol, barrier 195 ± 2 kJ/mol  (loss of water)
2. COC(C(=O)O)C(C)C; ΔE = -95 ± 2 kJ/mol, barrier 283 ± 2 kJ/mol
3. CC(C)COCC(=O)O; ΔE = -94 ± 2 kJ/mol, barrier 283 ± 2 kJ/mol
4. CC(C)C1OC=C1O.O; ΔE = 117 ± 2 kJ/mol, barrier 339 ± 2 kJ/mol  (loss of water)
5. CC(C)C1=C(O)CO1.O; ΔE = 114 ± 2 kJ/mol, barrier 340 ± 2 kJ/mol  (loss of water)
# CCC(C)=O.S=C=NCCCl
1. C/C=C(/C)O/C(S)=N\CCCl; ΔE = 53 ± 3 kJ/mol, barrier 175 ± 3 kJ/mol  (addition)
2. CCC(C)OC(=S)/N=C/CCl; ΔE = 5 ± 3 kJ/mol, barrier 194 ± 3 kJ/mol  (addition)
3. CCC(C)(O)C(=S)/N=C\CCl; ΔE = 16 ± 3 kJ/mol, barrier 200 ± 3 kJ/mol  (addition)
4. C=C(CC)OS/C=N/CCCl; ΔE = 128 ± 3 kJ/mol, barrier 278 ± 3 kJ/mol  (addition)
5. CC(=O)CC/C(S)=N\CCCl; ΔE = -21 ± 3 kJ/mol, barrier 324 ± 3 kJ/mol  (addition)